Addition, calculated (gas phase, electronic energies; relative to separate molecules; closed-shell steps only; machine-learned potential, ±0.5 kcal/mol)

reaction energy in kcal/mol
C=CO.OC1=CC1 → O=CC[C@H]1C[C@@H]1O: -55
C#[N+][O-].ClC1=CC1 → C=[N+]([O-])C1C=C1Cl: -22
Br.Clc1ccc(C2=CC2)cc1 → Cl[C@@]1(Br)C=C[C@@H](C2=CC2)C=C1: 22
C=CO.COCC1=CC1 → COCC1(CC=O)CC1: -59
CC(=O)O.NC(=O)C1=CC1 → C=C(O)OC(N)(O)C1=CC1: 34
C#CC1=CC1.CO → COC=C=C1CC1: -32
C=P.NCC1=CC1 → CPNCC1=CC1: -32
C=COC.N#CC1=CC1 → COC(C)C1=C(C#N)C1: -26
O=COO.[SiH3]C1=CC1 → OOC(O)C1([SiH3])C=C1: 1
COCC1=CC1.O=CO → COCC1=CC1OCO: 6
N#CCC1=CC1.Oc1ccccc1 → N#CCC1(C2C=CC=CC2=O)CC1: -32
N.N#CC1=CC1 → N=C(N)C1=CC1: -13
CC(=O)O.CC1=CC1 → C=C1CC1C(C)(O)O: -13
CC(=O)NC1=CC1.CS → [CH2-][SH+]C1(NC(C)=O)CC1: 8
COCC(=O)O.S/C=C1\NP1 → COCC(O)(O)C1(C=S)NP1: -15